[1,5] shift of a group: 6 computed examples (gas phase, no zero-point energy; closed-shell steps only; machine-learned potential)

barrier, reaction energy in kcal/mol
C=C(C)/C(=C1\CO1)C(C)C → CC1=C(C(C)C)C(=O)CC1: 24.7 ± 0.4, -58.7 ± 0.4
Cc1cc(C)n(F)c1O → CC1=CC(C)(F)N=C1O: 25.3 ± 2.1, -57.1 ± 0.6
CCC1=CC=C(C)C1(F)CN → CCC1=C(F)C(C)(CN)C=C1: 38.9 ± 0.8, 0.8 ± 0.8
C=C1C=CC(S)NC1=C → C=C1NC=CC=C1CS: 48.4 ± 2.1, -11.1 ± 0.6
O=NC1=CC=CC1CF → O=NC1(CF)C=CC=C1: 48.7 ± 2.1, 7.2 ± 2.1
CC#C/C(=C/CC)C(C)=O → C=C/C(C#CC)=C(/C)OC: 74.7 ± 2.0, 20.2 ± 0.4